[R]CF with ozone (addition): computed barriers for 7 substituents R (electronic energies, gas phase; relative to separate molecules; lowest routes found)

R = 4-pyridyl: FCc1ccncc1.O=[O+][O-] → OOOC(F)c1ccncc1

| R | barrier (kcal/mol) | reaction energy (kcal/mol) |
|---|---|---|
| 4-pyridyl | 23.7 ± 2.1 | -51.3 ± 0.8 |
| silyl | 25.3 ± 2.0 | -50.4 ± 0.4 |
| fluoromethyl | 27.5 ± 2.1 | -49.6 ± 0.5 |
| carbamoyl | 28.1 ± 2.1 | -47.3 ± 0.6 |
| methylsulfonyl | 29.9 ± 2.1 | -49.6 ± 0.6 |
| acetoxy | 30.2 ± 2.1 | -51.2 ± 0.6 |
| cyanomethyl | 30.3 ± 2.1 | -49.7 ± 0.6 |